Calculated reactions, lowest barriers found (gas phase, electronic energies; reactants and products apart; closed-shell steps only; from a machine-learned potential)

reaction, reaction energy, barrier (kcal/mol)
CSC(C)(O)SCO>>CSC(C)=O.OCS  3.1 ± 0.6  42.2 ± 0.6
CSC(C)(O)SCO>>CC(=O)SCO.CS  2.6 ± 0.6  46.6 ± 0.6
CSC(C)(O)SCO>>C=O.CSC(C)(O)S  20.8 ± 0.6  50.5 ± 0.6
CSC(C)(O)SCO>>CC(C)(O)SSCO  -11.7 ± 0.6  57.2 ± 0.6
CCN([SiH3])C#C/N=C1\CC1C>>C=C.CC1C/C1=N\C=C=N[SiH3]  5.6 ± 0.8  48.1 ± 0.8
CCC(=N)S[C@H]1C[C@](C)(O)O1>>CCC(=N)SC(O)CC(C)=O  -16.7 ± 0.8  40.9 ± 0.8
CCC(=N)S[C@H]1C[C@](C)(O)O1>>C=C(C)O.CCC(=N)SC=O  9.2 ± 0.8  48.1 ± 0.8
CCC(=N)S[C@H]1C[C@](C)(O)O1>>CC1(O)C=CO1.CCC(=N)S  31.4 ± 0.8  62.6 ± 0.8
CCC(=N)S[C@H]1C[C@](C)(O)O1>>C=CSC(=N)CC.CC(=O)O  -7.9 ± 0.8  63.2 ± 0.8
CCC(=N)S[C@H]1C[C@](C)(O)O1>>C.CCC(=N)SC1CC(=O)O1  -1.6 ± 0.8  88.1 ± 0.8
CC#CCSC(=O)CC(C)C>>C=C=C=C.CC(C)CC(=O)S  35.0 ± 0.8  72.0 ± 0.8
CC#CCSC(=O)CC(C)C>>C=CC.CC#CCSC(C)=O  25.0 ± 0.8  102.1 ± 0.8
C=CCCSC(=O)CCC=C>>C=CC=C.C=CCCC(O)=S  24.3 ± 0.8  52.0 ± 0.8
C=CCCSC(=O)CCC=C>>C=CCCC1OCC=CCS1  14.8 ± 0.8  62.3 ± 0.8
C=CCCSC(=O)CCC=C>>C=CCCSC1(O)CC=CC1  3.9 ± 0.8  67.4 ± 0.8
C=CCCSC(=O)CCC=C>>C=CC=C.C=CCCC(=O)S  21.9 ± 0.8  73.0 ± 0.8
C=CCCSC(=O)CCC=C>>C=CC=C.C=CCCSC=O  26.6 ± 0.8  80.0 ± 0.8
C=CCCSC(=O)CCC=C>>C=CCC=S.C=CCCC=O  35.8 ± 0.8  118.3 ± 0.8
FC12CNN1S2.O=C1CN=C1P>>C=N/C(P)=C(/[O-])NCC1(F)N=[S+]1  -32.5 ± 2.2  31.7 ± 0.9